Calculated relative energies of isomers, eV (gas phase, no zero-point energy; best shapes found; machine-learned potential, ±0.015 eV)

CC(=O)C[NH3+] < CCC([NH3+])=O < C=C(O)C[NH3+] < C/C(O)=C\[NH3+] < CC(=[OH+])CN
0.00, 0.29, 0.42, 0.65, 1.08

NCSC(=O)CN < NCOC(=S)CN < NCOC1(S)CN1
0.00, 0.41, 1.57